Calculated relative energies of isomers, kcal/mol (gas phase, electronic energies; best shapes found)

isomer,energy
C=CC1O/C(=N/C)C1=S,0.0
CN1CC=COC1=C=S,6.2 ± 0.6
C[N+](=C=C=S)C/C=C\[O-],41.1 ± 2.1

isomer,energy
CCC(F)OC(=N)CC=N,0.0
CCC(F)OC1=NNCC1,11.7 ± 0.7
CC[C@H](F)O[C@@]1(N)CC=N1,15.8 ± 0.7
CC[C@H](F)O[C@@]12CCN1N2,48.0 ± 0.7

isomer,energy
CC(C(=O)[O-])S(C)=O,0.0
C/C(=C(\[O-])O)S(C)=O,15.6 ± 0.6
COC(=O)C(C)S[O-],24.7 ± 0.6

isomer,energy
FCC1(SP)CCOC=N1,0.0
F[C@H]1N2COCC[C@]12SP,25.5 ± 0.7
CN1[C@H](F)[C@]1(CC=O)SP,30.9 ± 0.7